Calculated relative energies of isomers, kcal/mol (electronic energies, gas phase; best shapes found; ±0.6 kcal/mol)

N=C1[C@@H](Cl)C/C(=C/S)[C@H]1N  0.0
N=C1[C@@H](Cl)C[C@@H](C=S)[C@H]1N  0.8
N#CC(N)/C(=C\S)CCCl  3.8
N[C@@]12N[C@@H]1/C(=C\S)C[C@@H]2Cl  10.8

---

CNC1CCOCC1  0.0
CCC(CC=O)NC  2.9
C=CC(CCO)NC  11.3
CCOCC/C=N/C  12.6
CCOCC/C=N\C  16.4

---

FC1=CC2=C(C=C2)CP1  0.0
FC1C#CCC=C=CP1  1.6
FC1=C=C2CC=C2CP1  8.5
C=C=CCC#CC(F)=P  9.7
C=CC1=C=C=C(F)PC1  12.6
FC1C2=C3CC=C3CP21  17.9

---

C/C(C=O)=C/C(=N)CN  0.0
C/C(C=O)=C/C(N)=C\N  0.4
CC(=C=C(N)CN)C=O  12.7
C/C(C=O)=C/C1(N)CN1  17.0

---

CC(=C=S)C(=O)CC#N  0.0
C=C=NC(=S)C(C)=C=O  22.8
C#CN1C(=O)C(C)C1=S  26.2
C=C=NC1=C(C=O)CS1  30.7
C#C/N=C(\S)C(C)=C=O  36.1
C=C(N=C=S)OC#CC  45.1

---

C[C@@H]1C[C@@H]2CC[Si@@]1(C)C2  0.0
C[C@H]1CC=[Si](C)[C@H](C)C1  33.1
C=[Si]1CC[C@H](C)C[C@H]1C  34.3
C=[Si]1CCC(CCC)C1  36.5
CCCC1C=[Si](C)CC1  37.9